Isomers by computed energy, kcal/mol (electronic energies, gas phase; best shapes found; machine-learned potential, ±0.7 kcal/mol)

isomer,energy
CCC(=S)NC(C)CO,0.0
CC[C@]1(S)N[C@@H](C)CO1,6.6
CC/C(S)=N\C(C)CO,11.4
C/C=C(/S)NC(C)CO,17.9
CC[C@]1([S-])[NH2+][C@@H](C)CO1,24.3

isomer,energy
NC1=C(C=S)C=CCC1Cl,0.0
NC1=C(C=S)CCC=C1Cl,1.6
NC1=C(Cl)CCC=C1C=S,10.5
NC1=C(C=S)[C@H]2C[C@H]2[C@H]1Cl,12.5
NC1=C2[C@@H]3CC[C@@]1(Cl)S[C@H]23,56.3

isomer,energy
N[C@H]1CN[C@H](F)O1,0.0
N=CCNC(O)F,9.5
NC(O)C/N=C/F,11.9

isomer,energy
CC1OP(=O)(O)OC1CO,0.0
O=P1(O)OCCC(CO)O1,1.1
C=CC(CO)OP(=O)(O)O,6.8
C=CC1COP(O)(O)(O)O1,15.8